Calculated reaction energies (electronic energies, gas phase; reactants and products apart; closed-shell steps only; ±0.7 kcal/mol)

reaction, reaction energy (kcal/mol)
C=C=C(OC)/C(N)=C/SN -> C=C=C(OC)C(=N)C=S.N | 12
C=C=C(OC)/C(N)=C/SN -> C=C(N)/C(OC)=C(/N)C=S | -29
C=C=C(OC)/C(N)=C/SN -> C=O.CC#C/C(N)=C/SN | 10
CC#C/C=C/C(=O)OC.P -> CC=C=CC(P)C(=O)OC | -19
CC#C/C=C/C(=O)OC.P -> COC(=O)/C=C/C=C(\C)P | -37
CC[C@@](P)(C#N)[C@H](C)OC -> C=CC(P)(C#N)CC.CO | 18
CC[C@@](P)(C#N)[C@H](C)OC -> CC[C@@]1([C@H](C)OC)PC1=N | 23
CC[C@@](P)(C#N)[C@H](C)OC -> CO[C@@H](C)[C@]1(P)[C]NCC1 | 36
COC(=O)/C=C/S(C)(=O)=O.P -> COC(=O)C(P)C=S(C)(=O)O | 14
COC(=O)/C=C/S(C)(=O)=O.P -> CO/C(O)=C\C(P)S(C)(=O)=O | -4
C#CC(F)SC.CNC#CO -> CNC(=C=O)/C=C/C(F)SC | -73
C#CC(F)SC.CNC#CO -> CN=C=C(O)/C=C/C(F)SC | -65
CCC(=O)N1CO1 -> CCC(=O)NC=O | -73
CCC(=O)N1CO1 -> C=O.CCN=C=O | -37
CCC(=O)N1CO1 -> CCC1=NOCO1 | -18